Calculated reactions, lowest barriers found (gas phase, no zero-point energy; relative to separate molecules; products apart, ions in contact; closed-shell steps only)

{
 "reactant": "C/C=C(\\Cl)B(/N=C/C)SC",
 "reactions_kj_mol": [
  {
   "product": "C/C=C(\\Cl)BSC.CC#N",
   "barrier": 204,
   "reaction_energy": 116,
   "error": 3
  },
  {
   "product": "C=CNB(SC)/C(Cl)=C/C",
   "barrier": 286,
   "reaction_energy": -18,
   "error": 3,
   "type": "[1,3] hydrogen shift"
  }
 ]
}


{
 "reactant": "CC1(C)CCOP1",
 "reactions_kj_mol": [
  {
   "product": "CCC(C)(C)P=O",
   "barrier": 263,
   "reaction_energy": 2,
   "error": 9
  },
  {
   "product": "CC12CCO[PH2]1C2",
   "barrier": 321,
   "reaction_energy": 208,
   "error": 2
  },
  {
   "product": "C=CC(C)(C)PO",
   "barrier": 323,
   "reaction_energy": 38,
   "error": 2
  },
  {
   "product": "CCOP=C(C)C",
   "barrier": 366,
   "reaction_energy": 48,
   "error": 9
  },
  {
   "product": "CC(C)(P)CC=O",
   "barrier": 374,
   "reaction_energy": 80,
   "error": 2
  }
 ]
}


{
 "reactant": "C/C=C(/O)S.NC1=CCN1",
 "reactions_kj_mol": [
  {
   "product": "C/C=C(\\S)OC1(N)CCN1",
   "barrier": 27,
   "reaction_energy": -101,
   "error": 3,
   "type": "addition"
  },
  {
   "product": "C/C=C(/O)[S-].NC1=[NH+]CC1",
   "barrier": 122,
   "reaction_energy": -74,
   "error": 3
  }
 ]
}


{
 "reactant": "C=C(C)C(C)(C=O)C(=C)O",
 "reactions_kj_mol": [
  {
   "product": "C=C(C)[C@@]1(C)C(=O)C[C@H]1O",
   "barrier": 173,
   "reaction_energy": -3,
   "error": 2
  },
  {
   "product": "C=C=O.CC(C)=C(C)C=O",
   "barrier": 174,
   "reaction_energy": 45,
   "error": 2,
   "type": "loss of ketene"
  },
  {
   "product": "C=C(C)C(C)(C=O)C(C)=O",
   "barrier": 250,
   "reaction_energy": -48,
   "error": 2,
   "type": "[1,3] hydrogen shift"
  },
  {
   "product": "C#CC.C/C(O)=C(\\C)C=O",
   "barrier": 254,
   "reaction_energy": 85,
   "error": 2
  },
  {
   "product": "C[C@@]1(C=O)[C@]2(C)CC[C@]12O",
   "barrier": 256,
   "reaction_energy": 53,
   "error": 2
  },
  {
   "product": "C=C(O)/C(C)=C\\O.C=C=C",
   "barrier": 273,
   "reaction_energy": 155,
   "error": 2
  },
  {
   "product": "C[C@@H]1CCC(=O)[C@@]1(C)C=O",
   "barrier": 284,
   "reaction_energy": -123,
   "error": 9
  },
  {
   "product": "C=C(O)C1(C)COCC1=C",
   "barrier": 317,
   "reaction_energy": 5,
   "error": 9
  }
 ]
}


{
 "reactant": "CCC(C)(CO)C(=O)Cl",
 "reactions_kj_mol": [
  {
   "product": "C=O.CC/C(C)=C(/O)Cl",
   "barrier": 191,
   "reaction_energy": 161,
   "error": 3,
   "type": "loss of formaldehyde"
  },
  {
   "product": "C=O.CC/C(C)=C(\\O)Cl",
   "barrier": 192,
   "reaction_energy": 161,
   "error": 3,
   "type": "loss of formaldehyde"
  },
  {
   "product": "C=C(CC)CO.Cl.[C-]#[O+]",
   "barrier": 255,
   "reaction_energy": 130,
   "error": 3
  },
  {
   "product": "C=O.CCC(C)C(=O)Cl",
   "barrier": 395,
   "reaction_energy": 83,
   "error": 3,
   "type": "loss of formaldehyde"
  }
 ]
}


{
 "reactant": "CC1=C(Cl)C(N)C1",
 "reactions_kj_mol": [
  {
   "product": "C=C(C)/C(Cl)=C/N",
   "barrier": 111,
   "reaction_energy": -49,
   "error": 2,
   "type": "ring opening"
  },
  {
   "product": "C=C(C)/C(Cl)=C\\N",
   "barrier": 180,
   "reaction_energy": -29,
   "error": 2,
   "type": "ring opening"
  },
  {
   "product": "CC1=C(Cl)C([NH3+])[CH-]1",
   "barrier": 286,
   "reaction_energy": 256,
   "error": 2,
   "type": "[1,3] hydrogen shift"
  },
  {
   "product": "C/C(=C\\Cl)CC=N",
   "barrier": 297,
   "reaction_energy": -27,
   "error": 9
  },
  {
   "product": "C/C(Cl)=C1\\CC1N",
   "barrier": 351,
   "reaction_energy": 63,
   "error": 2
  },
  {
   "product": "C[C@@H]1C[C@H]2N[C@@]12Cl",
   "barrier": 368,
   "reaction_energy": 60,
   "error": 9
  },
  {
   "product": "CC(C)=C(Cl)C=N",
   "barrier": 374,
   "reaction_energy": -43,
   "error": 2
  }
 ]
}


{
 "reactant": "CC/C(=C/CCN)C(C)O",
 "reactions_kj_mol": [
  {
   "product": "CCC(CCCN)C(C)=O",
   "barrier": 297,
   "reaction_energy": -62,
   "error": 3
  },
  {
   "product": "C/C=C(\\C=C\\CN)CC.O",
   "barrier": 348,
   "reaction_energy": 36,
   "error": 3,
   "type": "loss of water"
  },
  {
   "product": "C.CCC(=C/O)/C=C/CN",
   "barrier": 354,
   "reaction_energy": 60,
   "error": 3,
   "type": "loss of methane"
  }
 ]
}


{
 "reactant": "O=C=C/N=C1\\C=CC1",
 "reactions_kj_mol": [
  {
   "product": "C=CC=C=NC=C=O",
   "barrier": 163,
   "reaction_energy": 8,
   "error": 2,
   "type": "ring opening"
  },
  {
   "product": "O=C1C=NC2=CC1C2",
   "barrier": 215,
   "reaction_energy": 123,
   "error": 2,
   "type": "ring closure (ring of 6)"
  },
  {
   "product": "O=C/C=N\\C1=C=CC1",
   "barrier": 318,
   "reaction_energy": 260,
   "error": 9,
   "type": "[1,5] hydrogen shift"
  },
  {
   "product": "O=C=CNC1=CC=C1",
   "barrier": 365,
   "reaction_energy": 175,
   "error": 2,
   "type": "[1,5] hydrogen shift"
  },
  {
   "product": "O=C=C=NC1=CCC1",
   "barrier": 402,
   "reaction_energy": 91,
   "error": 3,
   "type": "[1,5] hydrogen shift"
  }
 ]
}